Computed activation energies (electronic energies, gas phase)

# CC(=S)[C@@]12C=C[C@@H]1C2
- CC(=S)C1=CC=CC1: Ea = 72 ± 9 kJ/mol  (ring opening)

# C=C=C=NCC(C)OC
- C=C(C)OC.C=CC#N: Ea = 153 ± 3 kJ/mol
- C=C[C]/N=C\C(C)OC: Ea = 225 ± 3 kJ/mol  ([1,4] hydrogen shift)
- C=C=CN=C.C=COC: Ea = 244 ± 3 kJ/mol
- CC#C/N=C/C(C)OC: Ea = 286 ± 3 kJ/mol  ([1,5] hydrogen shift)
- C=C=C=NCC=C.CO: Ea = 299 ± 3 kJ/mol  (loss of methanol)